Calculated start, saddle point and product (gas phase, electronic energies; ±0.02 eV)

C/C=C1\COCCOC1=C=O → C=COC/C(=C\C)C(=O)C=O

Reactant (Å):
C -0.8 -2.8 0.1
C 0.3 -1.8 0.1
C 0.2 -0.5 0.4
C -1.1 0.2 0.9
O -1.6 1.1 -0.1
C -0.7 1.6 -1.0
C 0.4 2.4 -0.4
O 1.1 1.7 0.6
C 1.4 0.4 0.4
C 2.6 0.0 0.2
O 3.7 -0.4 0.0
H -1.8 -2.4 0.3
H -0.9 -3.3 -0.9
H -0.7 -3.6 0.8
H 1.2 -2.2 -0.2
H -0.8 0.7 1.8
H -1.8 -0.5 1.1
H -1.3 2.2 -1.7
H -0.3 0.8 -1.6
H 0.0 3.3 0.1
H 1.1 2.7 -1.2

Transition state (Å), 2.12 eV above it:
C -0.8 -2.9 0.8
C 0.3 -1.9 0.6
C 0.2 -0.6 0.5
C -1.1 0.2 0.5
O -1.3 0.8 -0.8
C -0.3 1.8 -1.2
C 0.1 2.8 -0.3
O 1.6 1.3 0.8
C 1.4 0.2 0.2
C 1.9 0.0 -1.1
O 2.6 -0.4 -1.9
H -1.8 -2.4 0.9
H -0.8 -3.6 0.0
H -0.7 -3.4 1.8
H 1.3 -2.3 0.5
H -1.0 1.0 1.3
H -1.9 -0.4 0.7
H -0.5 2.1 -2.2
H 0.7 1.1 -1.4
H -0.2 2.8 0.7
H 0.8 3.5 -0.6

Product (Å), at -0.65 eV:
C -1.2 -2.2 -0.3
C 0.1 -1.5 -0.1
C 0.3 -0.4 0.5
C -0.8 0.5 1.1
O -1.8 0.7 0.1
C -1.6 1.7 -0.8
C -0.5 2.4 -1.0
O 1.9 1.3 1.1
C 1.7 0.2 0.6
C 3.0 -0.6 0.2
O 3.1 -1.8 0.3
H -2.0 -1.7 0.2
H -1.4 -2.1 -1.4
H -1.1 -3.2 -0.1
H 1.0 -2.1 -0.5
H -0.4 1.4 1.5
H -1.3 -0.1 1.9
H -2.4 1.7 -1.5
H 3.8 0.1 0.0
H 0.4 2.4 -0.3
H -0.5 3.1 -1.8

Changing bonds at start, saddle and product (Å; atoms numbered as listed): C6-H19 1.09, 1.28, 5.64; C7-O8 1.43, 2.33, 3.39; C10-H19 3.47, 1.61, 1.10


CC(Cl)(Br)OCS → Br.C=C(Cl)OCS (loss of hydrogen bromide)

Reactant (Å):
C 0.2 2.0 0.0
C -0.3 0.6 -0.3
Cl -1.0 0.6 -1.9
Br -1.8 0.2 1.0
O 0.7 -0.2 -0.1
C 0.5 -1.6 -0.3
S 0.8 -2.6 1.2
H -0.6 2.7 -0.1
H 1.0 2.3 -0.6
H 0.6 2.1 1.1
H -0.5 -1.8 -0.7
H 1.2 -2.0 -1.0
H -0.4 -2.2 1.8

Transition state (Å), 1.48 eV above it:
C 0.3 2.0 -0.1
C 0.4 0.7 -0.7
Cl -0.4 0.4 -2.2
Br -2.1 0.4 1.3
O 0.9 -0.3 -0.1
C 0.4 -1.7 -0.2
S 0.5 -2.4 1.4
H -0.8 1.6 0.5
H 0.0 2.8 -0.7
H 1.0 2.1 0.7
H -0.6 -1.6 -0.6
H 1.1 -2.2 -0.9
H -0.6 -1.7 1.8

Product (Å), at 0.86 eV:
C 0.5 2.0 -0.4
C 0.6 0.8 -0.8
Cl 0.2 0.4 -2.5
Br -2.4 0.4 1.5
O 1.0 -0.2 -0.0
C 0.3 -1.5 -0.2
S 0.7 -2.5 1.2
H -1.4 1.1 0.7
H 0.2 2.8 -1.0
H 0.7 2.2 0.7
H -0.7 -1.4 -0.3
H 0.7 -2.0 -1.0
H -0.2 -1.9 2.1

Bond lengths, start to saddle to product (Å; atoms in order): C1-H8 1.09, 1.23, 2.37; C2-Br4 1.99, 3.23, 3.76; Br4-H8 2.99, 1.95, 1.43


C/C=C(/C)C(O)N(C)N → CC/C(C)=C/O.CN=N

Reactant (Å):
C 2.5 0.1 1.1
C 1.7 1.0 0.3
C 0.5 0.8 -0.4
C -0.2 1.9 -1.1
C -0.1 -0.6 -0.5
O -0.2 -0.9 -1.9
N -1.4 -0.6 0.0
C -2.0 -1.9 0.0
N -1.4 -0.2 1.4
H 2.1 -1.0 1.0
H 2.5 0.3 2.1
H 3.5 0.1 0.7
H 2.0 2.1 0.3
H -1.2 1.9 -0.8
H 0.3 2.9 -0.9
H -0.1 1.8 -2.2
H 0.5 -1.3 -0.1
H -0.8 -0.4 -2.3
H -2.0 -2.3 -1.0
H -3.0 -1.9 0.4
H -1.4 -2.6 0.6
H -0.6 -0.6 1.9
H -1.3 0.8 1.4

Transition state (Å), 2.16 eV above it:
C 2.0 -0.1 1.2
C 1.1 1.0 0.5
C 0.6 0.8 -0.8
C -0.1 1.9 -1.5
C 0.2 -0.5 -1.1
O -0.5 -0.8 -2.3
N -1.5 -0.5 0.3
C -1.6 -1.9 0.5
N -1.2 0.2 1.4
H 1.5 -1.1 1.2
H 2.1 0.2 2.3
H 3.0 -0.1 0.7
H 1.4 2.0 0.8
H -1.2 1.9 -1.3
H 0.3 2.9 -1.1
H 0.1 1.9 -2.6
H 0.7 -1.4 -0.7
H -1.1 -0.1 -2.4
H -1.5 -2.4 -0.5
H -2.6 -2.2 0.9
H -0.8 -2.3 1.2
H -0.9 -0.5 2.1
H -0.2 0.8 1.2

Product (Å), at 0.59 eV:
C 2.1 -0.1 1.3
C 1.4 1.0 0.7
C 0.7 0.7 -0.6
C -0.2 1.8 -1.2
C 0.7 -0.5 -1.2
O 0.1 -1.0 -2.3
N -2.4 -0.4 0.4
C -2.2 -1.8 0.2
N -1.9 0.2 1.4
H 1.5 -0.9 1.6
H 2.6 0.2 2.2
H 2.9 -0.5 0.7
H 2.0 1.9 0.5
H -1.2 1.7 -0.8
H 0.3 2.7 -1.0
H -0.2 1.7 -2.3
H 1.3 -1.3 -0.7
H -0.5 -0.2 -2.6
H -1.7 -2.0 -0.7
H -3.1 -2.3 0.2
H -1.6 -2.2 1.0
H -1.4 -0.5 2.0
H 0.6 1.4 1.4

Bond lengths, start to saddle to product (Å; atoms in order): C5-N7 1.47, 2.26, 3.52; N9-H23 1.01, 1.23, 2.83; C2-H23 3.13, 1.43, 1.09